Computed reactions, easiest found (gas phase, electronic energies; products apart; from a machine-learned potential, ±0.6 kcal/mol)

Start: NC(Br)(CO)C(=O)S
  Br.N=C(CO)C(=O)S   barrier 34.5 kcal/mol, reaction energy 15.8 kcal/mol  (loss of hydrogen bromide)
  NC(Br)(CO)C(O)=S   barrier 36.4 kcal/mol, reaction energy -0.2 kcal/mol  ([1,3] hydrogen shift)
  C=O.N/C(Br)=C(/O)S   barrier 47.7 kcal/mol, reaction energy 39.8 kcal/mol  (loss of formaldehyde)
  NC(O)(CBr)C(=O)S   barrier 50.8 kcal/mol, reaction energy -4.2 kcal/mol
  N[C@]1(Br)CO[C@]1(O)S   barrier 57.1 kcal/mol, reaction energy 20.5 kcal/mol
  NC1(Br)COC1=O.S   barrier 59.0 kcal/mol, reaction energy 17.5 kcal/mol  (loss of hydrogen sulfide)